Computed reactions and barriers (electronic energies, gas phase; relative to separate molecules; products apart, ions in contact; closed-shell steps only; ±0.04 eV)

reactant: C[C:2]#[C:1]CS(=O)(=O)Cl.[N+](#[CH:3])[O-:4]
product: C[c:2]1[c:1](CS(=O)(=O)Cl)[cH:3]n[o:4]1
bonds: formed C1–C3, C2–O4
barrier: 0.65 eV
reaction energy: -3.55 eV

reactant: C[C:2]#[C:1]CS(=O)(=O)Cl.[N+](#[CH:3])[O-:4]
product: C[c:2]1[c:1](CS(=O)(=O)Cl)[o:4]n[cH:3]1
bonds: formed C1–O4, C2–C3
barrier: 0.65 eV
reaction energy: -3.42 eV

reactant: C#[N+:3][O-:4].CC#CC[S:1](=O)(=O)[Cl:2]
product: C#[N:3].CC#CC[S:1](=O)(=O)[O:4][Cl:2]
bonds: broken S1–Cl2, N3–O4; formed S1–O4, Cl2–O4
barrier: 3.11 eV
reaction energy: -0.47 eV

reactant: C#[N+:3][O-:4].CC#CC[S:1](=O)(Cl)=[O:2]
product: C#[N:3].CC#CC[S:1]1(=O)(Cl)[O:2][O:4]1
bonds: broken N3–O4; formed S1–O4, O2–O4
barrier: 3.21 eV
reaction energy: 2.04 eV

reactant: O=[S:1](Cl)(CCCl)=[O:2].[N+](#[CH:3])[O-:4]
product: O=[S:1]1(Cl)(CCCl)[O:2][CH:3]=N[O:4]1
bonds: formed S1–O4, O2–C3
barrier: 1.50 eV
reaction energy: 0.14 eV

reactant: C#[N+:3][O-:4].O=[S:1](=O)(CCCl)[Cl:2]
product: C#[N:3].O=[S:1](=O)(CCCl)[O:4][Cl:2]
bonds: broken S1–Cl2, N3–O4; formed S1–O4, Cl2–O4
barrier: 3.14 eV
reaction energy: -0.49 eV

reactant: CC(=O)[NH:1]CS(=O)(=O)Cl.[N+](#[CH:2])[O-:3]
product: CC(=O)[N:1](CS(=O)(=O)Cl)/[CH:2]=N\[OH:3]
bonds: broken N1–H4; formed N1–C2, H4–O3
barrier: 1.14 eV
reaction energy: -1.15 eV

reactant: C#[N+:2][O-:3].CC(=O)N[CH2:1]S(=O)(=O)Cl
product: C#[N:2].CC(=O)N[CH:1](S(=O)(=O)Cl)[OH:3]
bonds: broken C1–H4, N2–O3; formed C1–O3, H4–O3
barrier: 3.00 eV
reaction energy: -2.16 eV

reactant: O=[S:1](Cl)(CO)=[O:2].[N+](#[CH:3])[O-:4]
product: O=[S:1]1(Cl)(CO)[O:2][CH:3]=N[O:4]1
bonds: formed S1–O4, O2–C3
barrier: 1.48 eV
reaction energy: 0.09 eV

reactant: O=S(=O)(Cl)CO.[N+](#[CH:1])[O-:2]
product: O=S(=O)(Cl)CO.[N+](#[C-:1])[OH:2]
bonds: broken C1–H3; formed O2–H3
barrier: 1.83 eV
reaction energy: 0.64 eV

reactant: C#[N+:2][O-:3].O=S(=O)(Cl)C[OH:1]
product: C#[N:2].O=S(=O)(Cl)C[O:1][OH:3]
bonds: broken O1–H4, N2–O3; formed O1–O3, H4–O3
barrier: 2.82 eV
reaction energy: 0.43 eV

reactant: O=S(=O)(Cl)C[C:1]#[CH:2].c1c[cH:4]o[cH:3]1
product: O=S(=O)(Cl)C[C:1]1=[CH:2][C@H:3]2C=C[C@@H:4]1O2
bonds: formed C1–C4, C2–C3
barrier: 1.01 eV
reaction energy: -0.77 eV

reactant: O=S(=O)(Cl)[CH2:1]C#[CH:2].c1c[cH:3][cH:4]o1
product: O=S(=O)(Cl)[CH:1]=C=[CH:2][CH:3]1C=CO[CH2:4]1
bonds: broken C1–H5; formed C2–C3, H5–C4
barrier: 1.71 eV
reaction energy: -0.34 eV

reactant: O=S(=O)(Cl)CC#[CH:1].c1c[cH:3]o[cH:2]1
product: O=S(=O)(Cl)CC#[C:1][CH:3]1C=C[CH2:2]O1
bonds: broken C1–H4; formed C1–C3, H4–C2
barrier: 1.97 eV
reaction energy: -0.20 eV

reactant: C#C[CH2:1]S(=O)(=O)Cl.c1c[cH:3]o[cH:2]1
product: C#C[C@@H:1](S(=O)(=O)Cl)[C@H:2]1C=C[CH2:3]O1
bonds: broken C1–H4; formed C1–C2, H4–C3
barrier: 2.12 eV
reaction energy: -0.16 eV

reactant: O=S(=O)(Cl)[CH2:1]C#[N:2].c1c[cH:3][cH:4]o1
product: O=S(=O)(Cl)[CH:1]=C=[N:2][CH:3]1C=CO[CH2:4]1
bonds: broken C1–H5; formed N2–C3, H5–C4
barrier: 1.59 eV
reaction energy: 0.69 eV

reactant: N#CC[S:1](=O)(Cl)=[O:2].c1co[cH:3]c1
product: N#CC[S:1](=O)(Cl)([OH:2])[c:3]1ccco1
bonds: broken C3–H4; formed S1–C3, O2–H4
barrier: 3.10 eV
reaction energy: 1.74 eV

reactant: O=S(=O)(Cl)CC(=[O:1])[OH:2].c1c[cH:4]o[cH:3]1
product: O=S(=O)(Cl)CC([O:1][CH:4]1C=C[CH2:3]O1)=[O:2]
bonds: broken O2–H5; formed O1–C4, H5–C3
barrier: 1.15 eV
reaction energy: -0.06 eV

reactant: O=S(=O)(Cl)CC(=[O:1])[OH:2].c1c[cH:3][cH:4]o1
product: O=S(=O)(Cl)CC([O:1][CH:4]1OC=C[CH2:3]1)=[O:2]
bonds: broken O2–H5; formed O1–C4, H5–C3
barrier: 1.32 eV
reaction energy: -0.16 eV

reactant: O=C(O)[CH2:1]S(=O)(Cl)=[O:2].c1c[cH:4]o[cH:3]1
product: O=C(O)[CH:1]=S(=O)(Cl)[O:2][CH:3]1C=C[CH2:4]O1
bonds: broken C1–H5; formed O2–C3, H5–C4
barrier: 1.79 eV
reaction energy: 1.40 eV

reactant: O=C(O)[CH2:1]S(=O)(Cl)=[O:2].c1c[cH:3][cH:4]o1
product: O=C(O)[CH:1]=S(=O)(Cl)[O:2][CH:4]1OC=C[CH2:3]1
bonds: broken C1–H5; formed O2–C4, H5–C3
barrier: 1.81 eV
reaction energy: 1.38 eV

reactant: O=S(=O)(Cl)Cc1ccc(Cl)[cH:2][cH:1]1.c1c[cH:4]o[cH:3]1
product: O=S(=O)(Cl)CC1=CC=C(Cl)[C@@H:2]2[C@H:1]1[C@@H:4]1C=C[C@H:3]2O1
bonds: formed C1–C4, C2–C3
barrier: 1.54 eV
reaction energy: 0.71 eV

reactant: O=S(=O)(Cl)C[CH2:1]C=[CH2:2].c1c[cH:3][cH:4]o1
product: O=S(=O)(Cl)C/[CH:1]=C/[CH2:2][CH:4]1OC=C[CH2:3]1
bonds: broken C1–H5; formed C2–C4, H5–C3
barrier: 1.65 eV
reaction energy: -0.43 eV

reactant: C=CC[CH2:1]S(=O)(Cl)=[O:2].c1c[cH:3][cH:4]o1
product: C=CC[CH:1]=S(=O)(Cl)[O:2][CH:4]1OC=C[CH2:3]1
bonds: broken C1–H5; formed O2–C4, H5–C3
barrier: 3.04 eV
reaction energy: 1.90 eV

reactant: C[C:2]#C[CH2:1]S(=O)(=O)Cl.c1c[cH:3][cH:4]o1
product: C[C:2](=C=[CH:1]S(=O)(=O)Cl)[CH:3]1C=CO[CH2:4]1
bonds: broken C1–H5; formed C2–C3, H5–C4
barrier: 1.79 eV
reaction energy: -0.27 eV

reactant: CC#C[CH2:1]S(=O)(Cl)=[O:2].c1c[cH:3][cH:4]o1
product: CC#C[CH:1]=S(=O)(Cl)[O:2][CH:4]1OC=C[CH2:3]1
bonds: broken C1–H5; formed O2–C4, H5–C3
barrier: 2.31 eV
reaction energy: 1.68 eV

reactant: CC#CC[S:1](=O)(Cl)=[O:2].c1c[cH:3]co1
product: CC#CC[S:1](=O)(Cl)([OH:2])[c:3]1ccoc1
bonds: broken C3–H4; formed S1–C3, O2–H4
barrier: 3.48 eV
reaction energy: 1.55 eV

reactant: N[NH2:3].O=[S:1](=O)(CCF)[Cl:2]
product: N[NH:3][S:1](=O)(=O)CCF.[ClH:2]
bonds: broken S1–Cl2, N3–H4; formed S1–N3, Cl2–H4
barrier: 1.11 eV
reaction energy: -0.38 eV

reactant: N[NH2:3].O=[S:1](Cl)(CCF)=[O:2]
product: N[NH:3][S:1](=O)(Cl)(CCF)[OH:2]
bonds: broken N3–H4; formed S1–N3, O2–H4
barrier: 1.81 eV
reaction energy: 1.39 eV

reactant: O=[S:1](CCF)(=[O:2])[Cl:3].[NH2:4][NH2:5]
product: O=[S:1](CCF)[OH:2].[ClH:3].[NH:4]=[NH:5]
bonds: broken S1–Cl3, N4–H6, N5–H7; formed O2–H7, Cl3–H6
barrier: 2.01 eV
reaction energy: 0.81 eV

reactant: N[NH2:4].O=[S:1](CCF)(=[O:2])[Cl:3]
product: N[NH+:4]=[S:1](=O)(CCF)[OH:2].[Cl-:3]
bonds: broken S1–Cl3, N4–H5; formed S1–N4, O2–H5
barrier: 2.08 eV
reaction energy: 1.02 eV

reactant: N[NH2:4].O=[S:2](=O)([CH2:1]CF)[Cl:3]
product: N[NH3+:4].O=[S:2](=O)=[CH:1]CF.[Cl-:3]
bonds: broken C1–H5, S2–Cl3; formed H5–N4
barrier: 2.28 eV
reaction energy: 0.65 eV

reactant: N[NH2:2].O=S(=O)(Cl)[CH2:1]CF
product: N[NH3+:2].O=S([O-])(Cl)=[CH:1]CF
bonds: broken C1–H3; formed H3–N2
barrier: 2.81 eV
reaction energy: 0.71 eV

reactant: CC(C)(C)C[S:1](=O)(=O)[Cl:2].N[NH2:3]
product: CC(C)(C)C[S:1](=O)(=O)[NH:3]N.[ClH:2]
bonds: broken S1–Cl2, N3–H4; formed S1–N3, Cl2–H4
barrier: 2.14 eV
reaction energy: -0.34 eV